Computed reactions, easiest found (gas phase, no zero-point energy; ±0.6 kcal/mol)

product, barrier, reaction energy (kcal/mol)

C=C(CO)/N=C(\F)CN
NCC1(F)CC(CO)=N1	48	6
CC1(/N=C(\F)CN)CO1	67	9
C/C(CO)=N\C1(F)CN1	68	12